Addition, calculated (gas phase, no zero-point energy; relative to separate molecules; closed-shell steps only; from a machine-learned potential)

(barrier, reaction energy; kJ/mol)
C/C=N/OCN.CC1COBS1 → C/C=[N+](/OCN)[BH-]1OCC(C)S1: 22 ± 4, -5 ± 4
CC(O)C(=S)Br.OC1=CBCC1 → C[C@@H](O)[C@@](S)(Br)[C@H]1BCCC1=O: 53 ± 4, -77 ± 4
N/C=C/OO.O=C1N=CC=N1 → N=CC(OO)C1(O)N=CC=N1: 73 ± 3, -83 ± 3
C#COC(C)N.S=C=C1NCS1 → C=C(OC(C)N)C(=S)C1=NCS1: 80 ± 4, -292 ± 4
CC12C=C1C2.O=C1CC(Br)C1 → C[C@@]12C=C1[C@@H]2[C@]1(O)C[C@@H](Br)C1: 91 ± 3, -64 ± 3
C=C=C=CC.CN1CC1(C)P → CC#C[C@@H](C)P[C@]1(C)CN1C: 134 ± 9, -147 ± 3
CPC(N)N=O.N#CCOC=O → CP/C(N)=N\OC(=N)COC=O: 135 ± 4, -139 ± 4
CCC#CCN.CSCC(C)=O → CC=C=C(CN)C(C)(O)CSC: 151 ± 4, -46 ± 4
NC1(Cl)OCP1.O=C1CC(=O)C1 → O=C1CC(O)(NC2(Cl)OCP2)C1: 151 ± 4, -52 ± 4
C=CP(C)C=S.O/C(F)=C/CS → C=CP(C)C(=S)[C@@H](CS)[C@@H](O)F: 154 ± 4, -132 ± 4
C1=CSC=NO1.CC(=O)C(S)Cl → C/C(OC1CSC=NO1)=C(/S)Cl: 158 ± 4, -48 ± 4
C=C=NCC.O=CC(O)(O)O → C=C(NCC)O[C]C(O)(O)O: 194 ± 3, +125 ± 3
C=C(Cl)C=N.C[C@@]12C[C@@H]1C2=S → C[C@@]12CC1=C2S[C@@](C)(Cl)C=N: 217 ± 3, +45 ± 3
C/C=N/CC#N.C=C(NC)NN → C=CN(CC#N)CC(NC)NN: 239 ± 4, -16 ± 4
BNC=O.CCSC(O)=S → BN[C@@H](O)[C@@H](C)SC(O)=S: 317 ± 3, -28 ± 3